Isomers by computed energy, kcal/mol (gas phase, electronic energies; best shapes found)

N/N=C(\F)OCC=O  0.0
COC1(F)C(=O)N1N  26.9 ± 0.6
NN1[C@]2(F)OC[C@]12O  36.7 ± 0.6
N[N+]1=C(F)OC[C-]1O  43.2 ± 0.6

---

C=CC1=CCOC1  0.0
C#C/C(=C\C)CO  20.3 ± 0.3
C=C=C(C=C)CO  21.4 ± 0.3
C=C=C1COC1C  32.3 ± 0.3
C=C1/C(=C/C)C1O  36.9 ± 0.3